Computed reactions, easiest found (gas phase, electronic energies; relative to separate molecules; products apart, ions in contact; from a machine-learned potential)

Start: N=C/C=N/CS.OC1CNP1
- N/C=C\[N-]CS.OC1C[NH+]=P1: barrier 76 ± 3 kJ/mol, ΔE 59 ± 9 kJ/mol  (hydrogen transfer between molecules)
- N=C[C@H](NCS)N1C[C@@H](O)P1: barrier 178 ± 3 kJ/mol, ΔE -64 ± 3 kJ/mol  (addition)
- N/C=C\[N-]CS.OC1C[N+]#[PH]1: barrier 185 ± 9 kJ/mol, ΔE 168 ± 9 kJ/mol  (hydrogen transfer between molecules)

* * *

Start: C=CCCS(=O)(=O)Cl.C=P
- O=S(=O)(Cl)C/C=C\CCP: barrier 91 ± 3 kJ/mol, ΔE -106 ± 3 kJ/mol  (addition)
- C=PCCCCS(=O)(=O)Cl: barrier 130 ± 3 kJ/mol, ΔE -112 ± 3 kJ/mol  (addition)
- C=CCC=S(=O)(Cl)OPC: barrier 160 ± 3 kJ/mol, ΔE 42 ± 3 kJ/mol  (addition)
- C=CCC[SH](=O)(Cl)OP=C: barrier 220 ± 3 kJ/mol, ΔE 130 ± 3 kJ/mol  (addition)
- C=CCC=S(=O)(Cl)OCP: barrier 224 ± 3 kJ/mol, ΔE 134 ± 3 kJ/mol  (addition)

* * *

Start: Cl.O=S(=O)(Cl)Cc1ccccc1
- ClCc1ccccc1.O=S(O)Cl: barrier 201 ± 4 kJ/mol, ΔE 24 ± 4 kJ/mol
- O=S(=O)(Cl)CC1=CC=CC(Cl)C1: barrier 213 ± 4 kJ/mol, ΔE 62 ± 4 kJ/mol  (addition)
- O=S(=O)(Cl)C[C@H]1C=CC=C[C@@H]1Cl: barrier 216 ± 4 kJ/mol, ΔE 75 ± 4 kJ/mol  (addition)
- O=S(=O)(Cl)C[C@@H]1C=C[C@@H](Cl)C=C1: barrier 216 ± 4 kJ/mol, ΔE 80 ± 4 kJ/mol  (addition)
- O=S(=O)(Cl)CC1=CCC(Cl)C=C1: barrier 217 ± 4 kJ/mol, ΔE 63 ± 4 kJ/mol  (addition)
- O=S(=O)(Cl)CC1(Cl)C=CC=CC1: barrier 235 ± 4 kJ/mol, ΔE 88 ± 4 kJ/mol  (addition)